Calculated reactions (gas phase, electronic energies; relative to separate molecules; closed-shell steps only; from a machine-learned potential)

{"reactant": "C=C(O)C(O)NCF", "reactions_kcal_mol": [{"product": "C=C([O-])/C=[NH+]/CF.O", "barrier": 37.9, "error": 0.6, "type": "loss of water"}, {"product": "C=NC(O)C(=C)O.F", "barrier": 47.7, "error": 0.6, "type": "loss of hydrogen fluoride"}, {"product": "C=C(O)/C=N/CF.O", "barrier": 59.9, "error": 0.6, "type": "loss of water"}, {"product": "C[C@]1(O)[C@H](O)N1CF", "barrier": 62.8, "error": 0.6}, {"product": "C[C@]1(O)O[C@H]1NCF", "barrier": 63.3, "error": 0.6}, {"product": "C=C(O)/C=N\\CF.O", "barrier": 64.5, "error": 0.6, "type": "loss of water"}]}

{"reactant": "C[C@H]1C[C@@H](F)C(Cl)=CN1", "reactions_kcal_mol": [{"product": "C[C@H]1CC=C(Cl)[C@@H](F)N1", "barrier": 47.7, "error": 0.6, "type": "[1,3] shift of a group"}, {"product": "C=CC[C@@H](F)[C@H](Cl)C=N", "barrier": 69.1, "error": 0.6}, {"product": "CC1C=CC(Cl)=CN1.F", "barrier": 77.9, "error": 0.6, "type": "loss of hydrogen fluoride"}, {"product": "C=CCC(F)/C(Cl)=C\\N", "barrier": 80.6, "error": 0.6}, {"product": "C[C@H]1CC([C@@H](F)Cl)=CN1", "barrier": 94.7, "error": 0.7}]}

{"reactant": "CCC#CC(C)(C)N(C)OCl", "reactions_kcal_mol": [{"product": "C=NC(C)(C)C#CCC.OCl", "barrier": 45.9, "error": 0.8}, {"product": "C=NOCl.CCC=C=C(C)C", "barrier": 48.5, "error": 0.8}]}

{"reactant": "OC=C=S", "reactions_kcal_mol": [{"product": "[OH+]=C=C[S-]", "barrier": 45.0, "error": 0.3, "type": "[1,2] hydrogen shift"}, {"product": "[O-]C=C=[SH+]", "barrier": 46.5, "error": 2.1, "type": "[1,4] hydrogen shift"}, {"product": "O=CC=S", "barrier": 55.8, "error": 2.0, "type": "[1,3] hydrogen shift"}, {"product": "OC1=CS1", "barrier": 57.5, "error": 0.3}, {"product": "C#CSO", "barrier": 75.6, "error": 0.3, "type": "[1,3] shift of a group"}]}

{"reactant": "CN1NCC1(O)S", "reactions_kcal_mol": [{"product": "CN1NCC1=O.S", "barrier": 24.4, "error": 0.5, "type": "loss of hydrogen sulfide"}, {"product": "CNNCC(=O)S", "barrier": 30.3, "error": 0.5}, {"product": "CNNCC(O)=S", "barrier": 32.1, "error": 0.5}, {"product": "CN1NCC1=S.O", "barrier": 38.9, "error": 0.5, "type": "loss of water"}, {"product": "CNN(C)C(O)=S", "barrier": 66.0, "error": 0.5}]}

{"reactant": "CC/C(Br)=C\\F.O=C1COPO1", "reactions_kcal_mol": [{"product": "CC[C@H](Br)[C@H](F)P1OCC(=O)O1", "barrier": 30.2, "error": 0.8, "type": "addition"}, {"product": "CCC(Br)(CF)P1OCC(=O)O1", "barrier": 32.0, "error": 0.8, "type": "addition"}, {"product": "C/C=C(\\Br)[C@H](F)[C@@]1(O)COPO1", "barrier": 39.4, "error": 0.8, "type": "addition"}, {"product": "C/C=C(\\Br)[C@H](F)O[C@@H]1COPO1", "barrier": 49.6, "error": 0.8, "type": "addition"}, {"product": "C/C=C(/Br)[C@H](F)O[C@H]1COPO1", "barrier": 54.5, "error": 0.8, "type": "addition"}, {"product": "O=C(CC/C(Br)=C\\F)COPO", "barrier": 70.6, "error": 0.8}]}

{"reactant": "C/C=N/N(CC)C(C)C", "reactions_kcal_mol": [{"product": "C/[C-]=N/[NH+](CC)C(C)C", "barrier": 54.8, "error": 0.6, "type": "[1,3] hydrogen shift"}, {"product": "C=CC.CC/N=N/CC", "barrier": 55.1, "error": 0.6, "type": "loss of propene"}, {"product": "C/C=N/NC(C)C.C=C", "barrier": 70.9, "error": 0.6, "type": "loss of ethylene"}, {"product": "C/C=N/NCC.C=CC", "barrier": 77.0, "error": 0.6, "type": "loss of propene"}]}

{"reactant": "C[C@H]1CO[C@@H](C[SiH3])C1", "reactions_kcal_mol": [{"product": "CC(CO)C/C=C/[SiH3]", "barrier": 61.3, "error": 0.6}, {"product": "C=C1CC(C)CO1.[SiH4]", "barrier": 75.4, "error": 0.6}, {"product": "CC(/C=C/C[SiH3])CO", "barrier": 79.3, "error": 0.6}, {"product": "C=C(C)CC(O)C[SiH3]", "barrier": 85.9, "error": 0.6}, {"product": "CC(C=O)CCC[SiH3]", "barrier": 86.8, "error": 2.1}]}

{"reactant": "C=C/C=N\\CP", "reactions_kcal_mol": [{"product": "C/C=C\\N=C/P", "barrier": 35.4, "error": 0.4, "type": "[1,5] hydrogen shift"}, {"product": "C=N/C=C\\CP", "barrier": 38.5, "error": 0.4, "type": "[1,5] shift of a group"}, {"product": "PCN1C=CC1", "barrier": 59.2, "error": 0.5, "type": "ring closure (ring of 4)"}, {"product": "C=CCN1CP1", "barrier": 61.5, "error": 0.4}, {"product": "C/N=C\\C1CP1", "barrier": 68.4, "error": 2.0}]}

{"reactant": "CC(Cl)(Cl)SC#N", "reactions_kcal_mol": [{"product": "C=C(Cl)Cl.N=C=S", "barrier": 47.5, "error": 0.5}, {"product": "C=C(Cl)Cl.N#CS", "barrier": 56.1, "error": 2.1}, {"product": "C=C(Cl)SC#N.Cl", "barrier": 56.4, "error": 0.6, "type": "loss of hydrogen chloride"}, {"product": "N#CSCC(Cl)Cl", "barrier": 80.9, "error": 0.5}]}

{"reactant": "C=CC(=C)C=S.CCOCN=O", "reactions_kcal_mol": [{"product": "C/C=C(/C=S)CCCOCN=O", "barrier": 59.4, "error": 0.8, "type": "addition"}]}

{"reactant": "C=C(CCN)/N=C/C", "reactions_kcal_mol": [{"product": "CC1CC(CCN)=N1", "barrier": 38.4, "error": 0.6, "type": "ring closure (ring of 4)"}, {"product": "C=C(C)/N=C/C.C=N", "barrier": 51.5, "error": 0.6}, {"product": "C=CNC(=C)CCN", "barrier": 67.8, "error": 0.6, "type": "[1,3] hydrogen shift"}, {"product": "C/C=N/C1(C)CCN1", "barrier": 72.9, "error": 0.6}]}